Calculated reactions, lowest barriers found (electronic energies, gas phase; products apart; closed-shell steps only; from a machine-learned potential)

From C[C@@H]1O[C@@]2(N)O[C@@]12O

| product | barrier (kcal/mol) | reaction energy (kcal/mol) |
|---|---|---|
| CC([C]O)OC(N)=O | 20.4 ± 0.6 | -8.2 ± 0.6 |
| C[C@@H]1O[C@@]1(O)C(N)=O | 20.6 ± 0.6 | -41.7 ± 0.6 |

From OB(O)C1CCC=C1c1ccco1

| product | barrier (kcal/mol) | reaction energy (kcal/mol) |
|---|---|---|
| C/C=C\C(=C/B(O)O)c1ccco1 | 89.8 ± 2.2 | 15.4 ± 0.9 |

From N/C=C(/N)C1NC1=S

| product | barrier (kcal/mol) | reaction energy (kcal/mol) |
|---|---|---|
| NC/C(N)=C\N=C=S | 43.1 ± 0.6 | -35.4 ± 0.6 |
| N=C(C=S)/C(N)=C\N | 66.2 ± 0.6 | -22.0 ± 0.6 |

From COC1=C2[C@@H]1[C@H]2C

| product | barrier (kcal/mol) | reaction energy (kcal/mol) |
|---|---|---|
| C/C=C1C=C/1OC | 36.6 ± 0.4 | -14.9 ± 0.3 |
| COC1=CC(C)=C1 | 48.1 ± 0.3 | -14.1 ± 0.3 |
| C.CC1C2=C1C2=O | 57.8 ± 2.0 | 7.9 ± 0.3 |